Computed reactions and their energies (gas phase, electronic energies; relative to separate molecules; ±0.7 kcal/mol)

C=CC=C.CC(C)C=[N+]=[N-]

| product | reaction energy (kcal/mol) | kind |
|---|---|---|
| C=C[C@@H]1C[C@H](C(C)C)N=N1 | -36.0 | [3+2] cycloaddition |
| C=C[C@@H]1C[C@@H](C(C)C)N=N1 | -35.5 | [3+2] cycloaddition |
| C=C[C@@H]1CN=N[C@@H]1C(C)C | -34.6 | [3+2] cycloaddition |
| C=CC1CN1/N=C/C(C)C | -6.7 | [2+1] cycloaddition |
| C=CC(C)[N-][N+]#CC(C)C | 1.8 | addition |

C=CC=C.[N-]=[N+]=CC=O

| product | reaction energy (kcal/mol) | kind |
|---|---|---|
| C=C[C@@H]1C[C@H](C=O)N=N1 | -24.9 | [3+2] cycloaddition |
| C=C[C@@H]1CN=N[C@@H]1C=O | -22.3 | [3+2] cycloaddition |
| C=C[C@@H]1CN=N[C@H]1C=O | -24.6 | [3+2] cycloaddition |
| [N-]=[N+]=CC1CC=CCO1 | -16.1 | [4+2] cycloaddition |
| C=C[C@@H]1C[C@@H](C=O)N=N1 | -24.6 | [3+2] cycloaddition |
| C=CC1CN1/N=C\C=O | 6.9 | [2+1] cycloaddition |
| C=CC(C)OC=C=[N+]=[N-] | 5.9 | addition |
| C=C=CCC(O)C=[N+]=[N-] | 7.0 | addition |

C=C/C=C/OC.CCC=[N+]=[N-]

| product | reaction energy (kcal/mol) | kind |
|---|---|---|
| CC[C@@H]1N=NC[C@@H]1/C=C/OC | -33.1 | [3+2] cycloaddition |

C=C/C=C/OC.C=[N+]=[N-]

| product | reaction energy (kcal/mol) | kind |
|---|---|---|
| C=C[C@@H]1CN=N[C@H]1OC | -31.4 | [3+2] cycloaddition |
| CO/C=C/C1CCN=N1 | -31.3 | [3+2] cycloaddition |
| CO/C=C/C1CN=NC1 | -30.7 | [3+2] cycloaddition |
| C=C[C@@H]1[C@@H](OC)N1N=C | -0.5 | [2+1] cycloaddition |
| C=NN1CC1/C=C/OC | -1.5 | [2+1] cycloaddition |
| C#[N+][N-]C(C=C)COC | 12.5 | addition |
| C=C/C=C/OCNN=C | -19.4 | addition |

C=C/C=C\OC.[N-]=[N+]=CC(F)(F)F

| product | reaction energy (kcal/mol) | kind |
|---|---|---|
| CO/C=C\[C@@H]1C[C@H](C(F)(F)F)N=N1 | -36.6 | [3+2] cycloaddition |
| CO/C=C\[C@@H]1CN=N[C@H]1C(F)(F)F | -35.7 | [3+2] cycloaddition |
| CO/C=C\[C@@H]1CN=N[C@@H]1C(F)(F)F | -34.0 | [3+2] cycloaddition |
| C=C[C@H]1[C@@H](OC)N=N[C@@H]1C(F)(F)F | -34.2 | [3+2] cycloaddition |
| C=C[C@@H]1[C@H](OC)N=N[C@@H]1C(F)(F)F | -32.0 | [3+2] cycloaddition |
| C=CC(COC)[N-][N+]#CC(F)(F)F | 13.2 | addition |
| COC/C=C/CC(=[N+]=[N-])C(F)(F)F | -18.9 | addition |

C=CC(=C)OC.CC(C)C=[N+]=[N-]

| product | reaction energy (kcal/mol) | kind |
|---|---|---|
| C=C(OC)C1CN1/N=C/C(C)C | -6.6 | [2+1] cycloaddition |